Calculated reactions, lowest barriers found (gas phase, no zero-point energy; reactants and products apart; closed-shell steps only)

product, barrier, reaction energy (kJ/mol)

**C/C(=C\N)[C@H](C=O)[C@@H](C)O**
C/C(=C\C=O)CN.CC=O	192 ± 3	73 ± 3
C/C(=C\N)[C@H]1[C@@H](C)O[C@@H]1O	225 ± 3	49 ± 3
C[C@@H](O)[C@@H](C=O)[C@H](C)C=N	311 ± 3	7 ± 3

**O=C/C=C\O.OCNCN1NO1**
O/C=C\C(O)N(CO)CN1NO1	148 ± 4	-63 ± 4
O/C=C\C(O)N1ON1CNCO	169 ± 4	-61 ± 4

**CC1N=C(O)S1.OC(O)=CF**
CC1=N[C@](O)([C@H](F)C(O)O)S1	148 ± 3	-107 ± 3
CC1=NC(O)(C(O)(O)CF)S1	175 ± 3	-110 ± 3

**C=C(F)CC(=S)CCO**
C=C(F)CC(=C)S.C=O	167 ± 3	99 ± 3
C=C(F)CC1(S)CCO1	187 ± 3	44 ± 3
C=C(F)C/C(S)=C\CO	252 ± 3	21 ± 3
C[C@]1(F)CC(=S)[C@@H]1CO	257 ± 9	-10 ± 3
C=CC(=S)CC(=C)F.O	264 ± 3	47 ± 3
OC/C=C1/CC(F)CS1	283 ± 9	-64 ± 3
FC1COCCC(=S)C1	312 ± 3	-32 ± 3
C=C(F)CC1CCOS1	327 ± 3	16 ± 3
C=C(F)CC(C)=S.C=O	381 ± 3	82 ± 3

**Brc1ccco1.C=C1[C@H](N)[C@@H]1O**
N[C@@H]1[C@H](O)[C@]12C[C@@]1(Br)C=C[C@@H]2O1	87 ± 4	-122 ± 4
NC1=C(C[C@@H]2CC=C(Br)O2)[C@H]1O	194 ± 4	-51 ± 4
C=C1[C@H](N)[C@@H]1O[C@@]1(Br)CC=CO1	237 ± 4	-36 ± 4
C=C1[C@H](N)[C@@]1(O)[C@@]1(Br)C=CCO1	259 ± 4	-74 ± 4

**CC(/C=N/N)=C(/C)CO**
C/C(C#N)=C(/C)CO.N	259 ± 3	-89 ± 3

**C[C@H]1ON1[C@@H](Cl)CF**
CC(=O)NC(Cl)CF	169 ± 9	-284 ± 2
CC(O)/N=C(/Cl)CF	227 ± 2	-169 ± 2

**CC1(C)CCCS/C1=C\Br**
C=CCC(C)(C)C(=S)CBr	257 ± 3	80 ± 3
CC(C)(/C=C\Br)CCC=S	332 ± 3	92 ± 3
CC(C)(/C=C/Br)CCC=S	366 ± 9	86 ± 3
C=C(C)/C(=C/Br)SCCC	477 ± 3	77 ± 3

**CC(N)NC=O.NC#C/N=C/O**
C[C@H](N)N[C@H]1O[C@H](O)N=C=C1N	137 ± 4	87 ± 4
C[C@H](N)N[C@H](O)NC#C/N=C/O	138 ± 4	16 ± 4
C[C@H](N)N[C@@H]1O[C@H](O)N=C=C1N	160 ± 4	68 ± 4

**C=CO/C=C(\C=N\C)CN**
C=CN(C)/C=C(\C=O)CN	143 ± 3	-44 ± 3

**O=C(Cl)C12CN1C2=O**
C=C(N=C=O)C(=O)Cl	111 ± 2	-217 ± 2
C=NC(=C=O)C(=O)Cl	138 ± 2	-113 ± 2
C=NC(=O)C(Cl)=C=O	172 ± 2	-93 ± 2
[CH]N1C(=O)C1C(=O)Cl	311 ± 3	194 ± 2
C#CC(=O)Cl.N=C=O	316 ± 2	-50 ± 2
O=C1C=C(C(=O)Cl)N1	321 ± 2	-93 ± 2

**O[C@](Cl)(CCl)[C@H]1NO1**
Cl.O=C(CCl)C1NO1	170 ± 2	59 ± 2
N=C=O.OC(Cl)CCl	188 ± 9	-218 ± 2
Cl.O/C(=C\Cl)C1NO1	201 ± 2	75 ± 2